Isomers by computed energy, eV (gas phase, no zero-point energy; best shapes found; from a machine-learned potential, ±0.03 eV)

C=C(CF)C(=C=S)C(C)(C)S  0.00
C=C(CF)S/C=C1/SC1(C)C  0.04
CC1(C)C#CSC(CF)CS1  0.46
C=C(CF)SC#CC(C)(C)S  0.62
C=C(CF)S[C]C1SC1(C)C  1.68